[R]C=C[N+](=O)[O-] with hydrogen cyanide ([4+2] cycloaddition): calculated barriers against R (gas phase, electronic energies; relative to separate molecules; lowest routes found; ±0.6 kcal/mol)

R = methylthio: C#N.CS/C=C/[N+](=O)[O-] → CSC1C=[N+]([O-])OC=N1

barrier, reaction energy (kcal/mol)
dimethylamino: 27, 0
ethyl: 30, -7
methylthio: 31, -7
fluoromethyl: 32, -8
trimethylsilyl: 33, -6